Calculated reaction path (electronic energies, gas phase; ±1.6 kJ/mol)

O=CCN=O → C=CON=O ([1,3] shift of a group)

Start (Å)
O 0.89 -1.34 -1.42
C 0.88 -0.52 -0.54
C -0.34 0.29 -0.18
N -0.38 0.48 1.29
O -1.47 0.29 1.76
H 1.79 -0.29 0.04
H -1.26 -0.16 -0.56
H -0.20 1.29 -0.60

Saddle point (Å), 113 kJ/mol above the start
O 0.58 -1.35 -0.36
C 0.85 -0.12 -0.50
C -0.13 0.86 -0.36
N -0.60 -0.81 1.22
O -1.66 -1.22 1.21
H 1.90 0.17 -0.61
H -1.17 0.62 -0.55
H 0.14 1.90 -0.26

Product (Å), 52 kJ/mol from the start
O 0.23 -1.18 -0.16
C 0.71 0.10 -0.35
C -0.05 1.19 -0.35
N -0.80 -1.21 0.89
O -1.27 -2.27 0.96
H 1.77 0.11 -0.50
H -1.12 1.16 -0.22
H 0.43 2.15 -0.49

Bond lengths, start to saddle to product (Å; atoms in order): C3–N4 1.49, 2.35, 2.81; O1–N4 3.50, 2.05, 1.47